Calculated reactions, lowest barriers found (electronic energies, gas phase; reactants and products apart; closed-shell steps only; from a machine-learned potential)

From CONC#CN.NC1CC1=C=O
* CONC(=C=N)C(=O)[C@@H]1C[C@@H]1N, ΔE = -58.8 ± 0.8 kcal/mol   barrier 22.8 ± 0.8 kcal/mol  (addition)


From CC(=C=CCl)C(F)F
* C#CC(C)(Cl)C(F)F, ΔE = 2.3 ± 0.6 kcal/mol   barrier 59.5 ± 0.6 kcal/mol  ([1,3] shift of a group)
* C#CC(=C)C(F)F.Cl, ΔE = 17.9 ± 0.6 kcal/mol   barrier 60.7 ± 0.6 kcal/mol  (loss of hydrogen chloride)
* C#CC(C)=C(F)F.Cl, ΔE = 19.5 ± 0.6 kcal/mol   barrier 65.4 ± 0.6 kcal/mol  (loss of hydrogen chloride)
* CC1(C(F)F)C=C1Cl, ΔE = 17.9 ± 0.6 kcal/mol   barrier 70.4 ± 2.1 kcal/mol
* C/C(C#CCl)=C\F.F, ΔE = 22.9 ± 0.6 kcal/mol   barrier 73.4 ± 0.6 kcal/mol  (loss of hydrogen fluoride)
* C/C(C#CCl)=C/F.F, ΔE = 23.5 ± 0.6 kcal/mol   barrier 77.7 ± 0.6 kcal/mol  (loss of hydrogen fluoride)
* C[C@@]1(F)/C(=C/Cl)[C@H]1F, ΔE = 16.3 ± 0.6 kcal/mol   barrier 78.2 ± 0.6 kcal/mol


From CC1(Cl)C=CNN=C1F
* CC1=CC(Cl)NN=C1F, ΔE = -1.2 ± 0.6 kcal/mol   barrier 14.8 ± 0.6 kcal/mol  ([1,3] shift of a group)
* CC1=CC=NNC1(F)Cl, ΔE = -2.5 ± 0.6 kcal/mol   barrier 64.4 ± 0.6 kcal/mol
* C/C(Cl)=C/C=N.N#CF, ΔE = 30.2 ± 0.6 kcal/mol   barrier 71.0 ± 0.6 kcal/mol  (retro-[4+2] cycloaddition)
* C[C@@]1(Cl)[C@@H]2CN=N[C@@]21F, ΔE = 25.7 ± 0.6 kcal/mol   barrier 73.1 ± 0.6 kcal/mol
* C.Fc1nnccc1Cl, ΔE = 8.1 ± 0.6 kcal/mol   barrier 85.2 ± 0.6 kcal/mol  (loss of methane)